Lowest calculated barriers found (electronic energies, gas phase; reactants and products apart; closed-shell steps only)

From CC(C)(C)OC(=S)OCl
* C=C(C)C.O=C(S)OCl, barrier 1.25 ± 0.03 eV, reaction energy 0.38 ± 0.03 eV
* CC(C)(C)SC(=O)OCl, barrier 1.83 ± 0.03 eV, reaction energy -0.72 ± 0.03 eV

From CC[C@H]1C(=S)[C@H]1Cl
* CC/C=C\C(=S)Cl, barrier 1.58 ± 0.02 eV, reaction energy -0.92 ± 0.02 eV
* CCC1=C(S)C1Cl, barrier 2.53 ± 0.02 eV, reaction energy 0.18 ± 0.02 eV
* C=C.SC1=CC1Cl, barrier 2.57 ± 0.02 eV, reaction energy 1.56 ± 0.02 eV
* CC/C=C(\Cl)C=S, barrier 2.83 ± 0.09 eV, reaction energy -0.93 ± 0.02 eV

From CC(C)C(CCS)C(C)(C)O
* C=C(C)C(CCS)C(C)C.O, barrier 2.88 ± 0.03 eV, reaction energy 0.46 ± 0.03 eV
* C=S.CC(C)C(C)C(C)(C)O, barrier 3.39 ± 0.03 eV, reaction energy 1.10 ± 0.03 eV
* C.C=C(O)C(CCS)C(C)C, barrier 3.86 ± 0.09 eV, reaction energy 0.58 ± 0.03 eV
* C=CC.CC(C)(O)CCCS, barrier 4.91 ± 0.03 eV, reaction energy 0.83 ± 0.03 eV

From COC(F)=C=O.SC1=NS1
* CO/C(F)=N/C(=S)S.[C-]#[O+], barrier 0.86 ± 0.10 eV, reaction energy -3.68 ± 0.03 eV